Lowest calculated barriers found (electronic energies, gas phase; relative to separate molecules; products apart, ions in contact; closed-shell steps only; machine-learned potential)

reaction, reaction energy, barrier (kJ/mol)
CCCSC=S.CN1C=CSC1>>CN1CSCC1CCCSC=S  -77 ± 4  331 ± 4
CCCSC=S.CN1C=CSC1>>CC[C@H](SC=S)[C@H]1CN(C)CS1  -80 ± 4  387 ± 4
CCCSC=S.CN1C=CSC1>>CC[C@H](SC=S)[C@@H]1CN(C)CS1  -97 ± 4  397 ± 4
COC(N)Br>>COC=[NH2+].[Br-]  +28 ± 2  50 ± 2
COC(N)Br>>Br.NC1CO1  +110 ± 2  204 ± 2
COC(N)Br>>CBr.NC=O  -27 ± 1  218 ± 2
COC(N)Br>>CO.N=CBr  +83 ± 1  280 ± 1
C=CC(Cl)=C=O.SC1=NS1>>C/C=C(\Cl)C(=O)SN=C=S  -290 ± 3  45 ± 3
C=CC(Cl)=C=O.SC1=NS1>>O=C=C(Cl)C1CN1C(=S)S  -141 ± 3  51 ± 3
C=CC(Cl)=C=O.SC1=NS1>>O=C=C(Cl)C1CSC(S)=N1  -264 ± 3  77 ± 9
CO/C(Br)=C(/O)BNN>>COC(Br)/C(O)=[BH-]/[NH+]=N  +109 ± 9  279 ± 9
CO/C(Br)=C(/O)BNN>>COC(Br)(BNN)C=O  -19 ± 3  308 ± 3
CO/C(Br)=C(/O)BNN>>CO/C(Br)=C1/OB1N.N  -50 ± 3  357 ± 3
CC[C@](C)(OC)[C@H](C)O>>C=C(CC)C(C)O.CO  +83 ± 2  284 ± 2
CC[C@](C)(OC)[C@H](C)O>>CC/C(C)=C(\C)O.CO  +59 ± 2  300 ± 2
CC[C@](C)(OC)[C@H](C)O>>C=CC(C)(CC)OC.O  +65 ± 2  300 ± 2
CC[C@](C)(OC)[C@H](C)O>>C.CCC(C)(C=O)OC  +51 ± 2  389 ± 2
CC[C@](C)(OC)[C@H](C)O>>CCC(O)(OC)C(C)C  -28 ± 2  404 ± 2
CSNNS.O=C1NCOO1>>CSNNS.OC1=NCOO1  +54 ± 3  81 ± 3
CSNNS.O=C1NCOO1>>CSN(NS)C1(O)NCOO1  -1 ± 3  192 ± 3
ClC#C[C@]12CO[C@H](CN1)S2>>SC1CN=C(C#CCl)CO1  +12 ± 3  190 ± 3
ClC#C[C@]12CO[C@H](CN1)S2>>ClC1=C=C2COC(CN2)S1  +61 ± 3  196 ± 3
ClC#C[C@]12CO[C@H](CN1)S2>>SC1(C#CCl)COC=CN1  +28 ± 3  218 ± 3
ClC#C[C@]12CO[C@H](CN1)S2>>OCC1(C#CCl)NC=CS1  +5 ± 3  258 ± 3
ClC#C[C@]12CO[C@H](CN1)S2>>SC1CNC(C#CCl)=CO1  +7 ± 3  297 ± 3
ClC#C[C@]12CO[C@H](CN1)S2>>[CH]SC(C#CCl)(CO)N=C  +266 ± 3  421 ± 3
CC/C(N)=C(\O)OO>>CCC(N)=C=O.OO  +95 ± 2  225 ± 2